Computed reactions and their energies (gas phase, no zero-point energy; from a machine-learned potential, ±0.5 kcal/mol)

Start: C[SiH2]C(=S)/N=C/Br
* C[SiH2]C1=NC(Br)S1, reaction energy +2.1 kcal/mol  (ring closure (ring of 4))
* C[Si@H]1S[C@H]1/N=C/Br, reaction energy -13.7 kcal/mol
* C/[SiH]=C(S)/N=C/Br, reaction energy +19.0 kcal/mol  ([1,3] hydrogen shift)